Calculated relative energies of isomers, eV (gas phase, electronic energies; best shapes found; from a machine-learned potential)

N/C(Cl)=C(\[O-])C#[S+] < N/C(Cl)=C(/[O-])C#[S+] < NC1(Cl)OC1=C=S < [NH2+]=C(Cl)OC#C[S-]
0.00, 0.46 ± 0.09, 0.77 ± 0.02, 1.44 ± 0.02